Lowest calculated barriers found (gas phase, electronic energies; products apart; closed-shell steps only; machine-learned potential)

**C[Si](C)(C)C(=O)C1CC1**
→ C[Si](C)(C)C1=CCCO1: barrier 50 ± 1 kcal/mol, energy change -9 ± 1 kcal/mol  ([1,3] shift of a group)
→ C[Si](C)(C)C1CC1.[C-]#[O+]: barrier 59 ± 1 kcal/mol, energy change 0 ± 1 kcal/mol  (loss of carbon monoxide)
→ C/C=C/C(=O)[Si](C)(C)C: barrier 62 ± 2 kcal/mol, energy change -7 ± 1 kcal/mol
→ C[Si](C)(C)C(O)=C1CC1: barrier 71 ± 1 kcal/mol, energy change 17 ± 1 kcal/mol  ([1,3] hydrogen shift)
→ C=CC[Si](C)(C)C.[C-]#[O+]: barrier 71 ± 1 kcal/mol, energy change -6 ± 1 kcal/mol  (loss of carbon monoxide)
→ C1CC1.C=[Si](C)C.[C-]#[O+]: barrier 86 ± 1 kcal/mol, energy change 55 ± 1 kcal/mol

---

**COC(=O)C1CC1**
→ COC1=CCCO1: barrier 65 ± 2 kcal/mol, energy change 15 ± 1 kcal/mol  ([1,3] shift of a group)
→ C=CCC(=O)OC: barrier 65 ± 2 kcal/mol, energy change -2 ± 1 kcal/mol
→ COCCC=C=O: barrier 75 ± 1 kcal/mol, energy change 22 ± 1 kcal/mol
→ C=C/C=C(\O)OC: barrier 75 ± 2 kcal/mol, energy change 18 ± 1 kcal/mol
→ C=C(C)C(=O)OC: barrier 76 ± 2 kcal/mol, energy change -6 ± 1 kcal/mol
→ COC(O)=C1CC1: barrier 80 ± 1 kcal/mol, energy change 40 ± 1 kcal/mol  ([1,3] hydrogen shift)
→ COC1(O)[C@H]2C[C@@H]21: barrier 81 ± 1 kcal/mol, energy change 51 ± 1 kcal/mol
→ C=O.O=CC1CC1: barrier 84 ± 1 kcal/mol, energy change 36 ± 1 kcal/mol  (loss of formaldehyde)
→ OC1(C2CC2)CO1: barrier 90 ± 1 kcal/mol, energy change 31 ± 1 kcal/mol
→ CC1CC1.O=C=O: barrier 101 ± 1 kcal/mol, energy change -12 ± 1 kcal/mol  (loss of carbon dioxide)

---

**O=C(CO)C1CC1**
→ OC1(C2CC2)CO1: barrier 55 ± 1 kcal/mol, energy change 23 ± 1 kcal/mol
→ C=C/C=C(\O)CO: barrier 67 ± 2 kcal/mol, energy change 6 ± 1 kcal/mol
→ O/C=C(/O)C1CC1: barrier 71 ± 1 kcal/mol, energy change 17 ± 1 kcal/mol  ([1,3] hydrogen shift)
→ C1CC1.O=C=CO: barrier 84 ± 1 kcal/mol, energy change 48 ± 1 kcal/mol
→ CCC1OCC1=O: barrier 85 ± 1 kcal/mol, energy change 8 ± 1 kcal/mol
→ C=O.O=CC1CC1: barrier 107 ± 1 kcal/mol, energy change 27 ± 1 kcal/mol  (loss of formaldehyde)

---

**CC(=O)NC(=O)C1CC1**
→ CC(=O)/N=C(/O)C1CC1: barrier 42 ± 1 kcal/mol, energy change 14 ± 1 kcal/mol  ([1,3] hydrogen shift)
→ C/C(O)=N\C(=O)C1CC1: barrier 43 ± 1 kcal/mol, energy change 12 ± 1 kcal/mol  ([1,3] hydrogen shift)
→ CC(=N)O.O=C=C1CC1: barrier 58 ± 1 kcal/mol, energy change 57 ± 1 kcal/mol
→ C=C(O)NC(=O)C1CC1: barrier 75 ± 1 kcal/mol, energy change 20 ± 1 kcal/mol  ([1,3] hydrogen shift)
→ C.O=C=NC(=O)C1CC1: barrier 87 ± 1 kcal/mol, energy change 17 ± 1 kcal/mol  (loss of methane)
→ C1CC1.CC(=O)N=C=O: barrier 93 ± 1 kcal/mol, energy change 23 ± 1 kcal/mol

---

**O=C(C1CC1)C1CO1**
→ O=CCC(=O)C1CC1: barrier 56 ± 2 kcal/mol, energy change -21 ± 1 kcal/mol
→ C=CCC(=O)C1CO1: barrier 62 ± 2 kcal/mol, energy change -2 ± 1 kcal/mol
→ C=C/C=C(\O)C1CO1: barrier 65 ± 2 kcal/mol, energy change 1 ± 1 kcal/mol
→ O/C(=C1\CO1)C1CC1: barrier 71 ± 1 kcal/mol, energy change 26 ± 1 kcal/mol  ([1,3] hydrogen shift)
→ OC(=C1CC1)C1CO1: barrier 77 ± 1 kcal/mol, energy change 22 ± 1 kcal/mol  ([1,3] hydrogen shift)
→ O=C1C(CO)C12CC2: barrier 77 ± 1 kcal/mol, energy change 20 ± 1 kcal/mol
→ O=C1[C@@H]2CCOC[C@H]12: barrier 94 ± 1 kcal/mol, energy change 0 ± 1 kcal/mol

---

**CN(C)C(=O)C1CC1**
→ C=C/C=C(\O)N(C)C: barrier 69 ± 2 kcal/mol, energy change 14 ± 1 kcal/mol
→ CN(C)C(O)=C1CC1: barrier 71 ± 1 kcal/mol, energy change 36 ± 1 kcal/mol  ([1,3] hydrogen shift)
→ C/N=C(/OC)C1CC1: barrier 72 ± 1 kcal/mol, energy change 18 ± 1 kcal/mol  ([1,3] shift of a group)
→ CN(C)[C@]1(O)[C@H]2C[C@H]21: barrier 73 ± 1 kcal/mol, energy change 50 ± 1 kcal/mol
→ C[NH+](C)C([O-])=C1CC1: barrier 75 ± 1 kcal/mol, energy change 51 ± 1 kcal/mol  ([1,3] hydrogen shift)

---

**C=C(C)C(=O)C1CC1**
→ C=CCC(=O)C(=C)C: barrier 64 ± 2 kcal/mol, energy change -2 ± 1 kcal/mol
→ C=C1CC1(O)C1CC1: barrier 65 ± 2 kcal/mol, energy change 38 ± 1 kcal/mol
→ C=C/C=C(\O)C(=C)C: barrier 65 ± 2 kcal/mol, energy change 2 ± 1 kcal/mol
→ C=C(C)C(=O)/C=C/C: barrier 65 ± 2 kcal/mol, energy change -6 ± 1 kcal/mol

---

**O=C(c1ccccc1)C1CC1**
→ C/C=C/C(=O)c1ccccc1: barrier 63 ± 2 kcal/mol, energy change -6 ± 1 kcal/mol
→ C=CCC(=O)c1ccccc1: barrier 63 ± 2 kcal/mol, energy change -3 ± 1 kcal/mol
→ OC(=C1CC1)c1ccccc1: barrier 74 ± 1 kcal/mol, energy change 22 ± 1 kcal/mol  ([1,3] hydrogen shift)
→ O=C1C2=CCC=C[C@H]2[C@H]2C[C@@H]12: barrier 103 ± 1 kcal/mol, energy change 19 ± 1 kcal/mol